Calculated reactions (gas phase, no zero-point energy; relative to the pair in contact; ±0.03 eV)

O=S(=O)(OCC1CC1)[O:1][CH3:2].[N-]=[N+]=[N-:3] → O=S([O-])(OCC1CC1)=[O:1].[N-]=[N+]=[N:3][CH3:2] (substitution at carbon): broken O1-C2; formed C2-N3; Ea = 0.47 eV

COS(=O)(=O)[O:2][CH2:1]C1CC1.[N-]=[N+]=[N-:3] → COS(=O)([O-])=[O:2].[N-]=[N+]=[N:3][CH2:1]C1CC1 (substitution at carbon): broken C1-O2; formed C1-N3; Ea = 0.52 eV

COS(=O)(=O)[O:2][CH3:1].[Br-:3] → COS(=O)([O-])=[O:2].[CH3:1][Br:3] (substitution at carbon): broken C1-O2; formed C1-Br3; Ea = 0.43 eV

CO[S:3](=O)(=O)[O:2][CH3:1].[Br-:4] → CO[S:3](=O)[O-].[BrH:4].[CH2:1]=[O:2] (loss of hydrogen bromide): broken C1-H5, O2-S3; formed H5-Br4; Ea = 2.70 eV

CO[S:2](=O)(=O)[O:1]C.[Br-:3] → CO[S:2](=O)[O-].C[O:1][Br:3] (substitution at oxygen): broken O1-S2; formed O1-Br3; Ea = 2.77 eV

COS(=O)(=O)O[CH2:1][Br:2].[F-:3] → COS(=O)(=O)O[CH2:1][F:3].[Br-:2] (substitution at carbon): broken C1-Br2; formed C1-F3; Ea = 0.34 eV

CO[S:3](=O)(=O)[O:2][CH2:1]Br.[F-:4] → Br[CH:1]=[O:2].CO[S:3](=O)[O-].[FH:4] (loss of hydrogen fluoride): broken C1-H5, O2-S3; formed H5-F4; Ea = 1.12 eV

O=[S:3](=O)([O:2][CH2:1][Br:6])[O:4][CH3:5].[F-:7] → O=[S:3]=O.[Br-:6].[CH2:1]=[O:2].[FH:7].[O:4]=[CH2:5] (fragmentation): broken C1-Br6, O2-S3, S3-O4, C5-H8; formed H8-F7; Ea = 1.84 eV

O=[S:1](=O)(OCBr)[O:2][CH3:3].[F-:4] → O=[S:1]([O-])OCBr.[FH:4].[O:2]=[CH2:3] (loss of hydrogen fluoride): broken S1-O2, C3-H5; formed H5-F4; Ea = 2.00 eV

COS(=O)(=O)[O:2][CH3:1].N#[C-:3] → COS(=O)([O-])=[O:2].N#[C:3][CH3:1] (substitution at carbon): broken C1-O2; formed C1-C3; Ea = 0.45 eV

CO[S:1](=O)(=O)OC.N#[C-:2] → CO[S:1](=O)([O-])(OC)[C:2]#N (addition): formed S1-C2; Ea = 1.77 eV

CO[S:3](=O)(=O)[O:2][CH3:1].N#[C-:4] → CO[S:3](=O)[O-].N#[CH:4].[CH2:1]=[O:2] (loss of formaldehyde): broken C1-H5, O2-S3; formed H5-C4; Ea = 2.44 eV

CO[S:2](=O)(=O)[O:1]C.N#[C-:3] → CO[S:2](=O)[O-].C[O:1][C:3]#N (substitution at oxygen): broken O1-S2; formed O1-C3; Ea = 2.47 eV

CO[S:1](=O)(OC)=[O:2].N#[C-:3] → CO[S:1](=O)OC.N#[C:3][O-:2] (substitution at oxygen): broken S1-O2; formed O2-C3; Ea = 3.24 eV